Calculated barriers (gas phase, electronic energies; relative to separate molecules; closed-shell steps only; ±3 kJ/mol)

reactant: O=C1NC1CF.OCNF
product: O[C@@]1(OCNF)N[C@H]1CF
barrier: 173 kJ/mol

* * *

reactant: CC(C)(C)C(=N)C1CCN1
product: CC(C)(C)/C(N)=C1/CCN1
barrier: 376 kJ/mol

reactant: CC(C)(C)C(=N)C1CCN1
product: C1=NCC1.CC(C)(C)C=N
barrier: 452 kJ/mol